Computed reactant, transition state and product (electronic energies, gas phase; machine-learned potential, ±2 kJ/mol)

C=C=NC1=NCCC1 → [C]1CN2CCCC2=N1 (ring closure (ring of 5))

Start (Å)
C 3.425 0.755 -0.678
C 2.372 -0.011 -0.552
N 1.429 -0.790 -0.491
C 0.181 -0.418 0.042
N 0.048 0.129 1.181
C -1.391 0.235 1.454
C -2.114 -0.011 0.116
C -1.077 -0.792 -0.693
H 4.108 0.862 0.149
H 3.597 1.291 -1.596
H -1.610 1.210 1.885
H -1.646 -0.518 2.201
H -2.322 0.941 -0.370
H -3.056 -0.541 0.237
H -1.217 -1.874 -0.632
H -1.035 -0.525 -1.747

Saddle point (Å), 169 kJ/mol above the start
C 2.364 0.588 0.151
C 2.474 -0.191 -1.005
N 1.403 -0.778 -1.474
C 0.331 -0.440 -0.634
N 0.505 0.321 0.387
C -0.742 0.492 1.142
C -1.834 0.022 0.162
C -1.075 -0.917 -0.790
H 2.787 0.188 1.066
H 2.445 1.664 0.044
H -0.860 1.527 1.453
H -0.698 -0.127 2.039
H -2.211 0.878 -0.395
H -2.675 -0.451 0.665
H -1.124 -1.962 -0.477
H -1.402 -0.870 -1.825

Product (Å), +115 kJ/mol from the start
C 2.002 0.563 0.257
C 2.514 -0.193 -0.973
N 1.429 -0.808 -1.518
C 0.354 -0.500 -0.772
N 0.572 0.300 0.249
C -0.589 0.519 1.098
C -1.736 0.045 0.183
C -1.074 -0.926 -0.817
H 2.476 0.172 1.159
H 2.219 1.629 0.177
H -0.675 1.566 1.378
H -0.505 -0.078 2.009
H -2.138 0.901 -0.355
H -2.548 -0.410 0.746
H -1.131 -1.966 -0.493
H -1.482 -0.871 -1.822

Changing bonds at start, saddle and product (Å; atoms numbered as listed): C1-N5 3.90, 1.89, 1.46


CC(N)(C(N)=S)C(O)O → CC(N)(C(=N)S)C(O)O ([1,3] hydrogen shift)

Start (Å)
C 0.685 -1.368 0.972
C -0.107 -0.256 0.289
N -1.524 -0.609 0.307
C 0.172 1.058 1.044
N 0.781 2.037 0.361
S -0.224 1.207 2.638
C 0.288 -0.237 -1.197
O -0.354 0.876 -1.812
O -0.094 -1.413 -1.820
H 0.360 -1.460 2.005
H 0.523 -2.307 0.447
H 1.749 -1.138 0.967
H -1.803 -0.787 1.265
H -2.074 0.179 -0.015
H 0.927 2.905 0.849
H 0.730 2.047 -0.646
H 1.370 -0.150 -1.316
H -0.378 0.683 -2.753
H -0.945 -1.644 -1.412

Saddle point (Å), 164 kJ/mol above the start
C 0.682 -1.356 0.958
C -0.085 -0.260 0.226
N -1.515 -0.570 0.268
C 0.221 1.066 0.889
N 0.720 2.140 0.358
S -0.068 1.405 2.558
C 0.300 -0.283 -1.261
O -0.340 0.816 -1.885
O -0.092 -1.477 -1.848
H 0.377 -1.388 2.001
H 0.486 -2.317 0.488
H 1.752 -1.157 0.927
H -1.800 -0.751 1.221
H -2.049 0.224 -0.064
H 0.560 2.623 1.645
H 0.867 2.180 -0.648
H 1.384 -0.209 -1.384
H -0.366 0.613 -2.824
H -0.955 -1.675 -1.453

Product (Å), +57 kJ/mol from the start
C 0.698 -1.286 0.947
C -0.062 -0.204 0.185
N -1.495 -0.480 0.274
C 0.317 1.172 0.751
N 0.839 2.163 0.155
S -0.057 1.326 2.486
C 0.279 -0.326 -1.310
O -0.388 0.722 -1.985
O -0.125 -1.559 -1.802
H 0.406 -1.297 1.995
H 0.486 -2.259 0.509
H 1.771 -1.101 0.901
H -1.775 -0.636 1.233
H -2.024 0.308 -0.079
H 0.314 2.610 2.527
H 0.939 1.974 -0.839
H 1.358 -0.262 -1.470
H -0.408 0.475 -2.914
H -0.990 -1.716 -1.394

Changing bonds at start, saddle and product (Å; atoms numbered as listed): N5-H15 1.01, 1.38, 2.47; S6-H15 2.72, 1.65, 1.34